Reactions found by calculation (gas phase, no zero-point energy; products apart; closed-shell steps only)

reactant: C/C(=C/C=[CH2:1])[OH:2]
product: CC(/C=C\[CH3:1])=[O:2]
bonds: broken O2-H3; formed C1-H3
barrier: 24.6 ± 0.2 kcal/mol
reaction energy: -7.5 ± 0.2 kcal/mol

reactant: C/[C:1](O)=C/C=[CH2:2]
product: C[C:1]1(O)C=C[CH2:2]1
bonds: formed C1-C2
barrier: 54.3 ± 0.2 kcal/mol
reaction energy: 14.4 ± 0.2 kcal/mol

reactant: C/C(=C/C=[CH2:2])[OH:1]
product: CC(/C=C/[CH3:2])=[O:1]
bonds: broken O1-H3; formed C2-H3
barrier: 58.3 ± 0.2 kcal/mol
reaction energy: -10.0 ± 0.2 kcal/mol

reactant: C/C(=[CH:1]/[CH:2]=[CH2:3])[OH:4]
product: CC([CH:1]1[CH2:2][CH2:3]1)=[O:4]
bonds: broken O4-H5; formed C1-C3, C2-H5
barrier: 61.6 ± 2.0 kcal/mol
reaction energy: -3.2 ± 0.2 kcal/mol

reactant: C=C/[CH:1]=C(/C)[OH:2]
product: C=C[CH2:1]C(C)=[O:2]
bonds: broken O2-H3; formed C1-H3
barrier: 62.2 ± 0.3 kcal/mol
reaction energy: -5.2 ± 0.2 kcal/mol

reactant: C=C/C=[C:1](/[CH3:2])[OH:3]
product: C=CC=[C:1]=[CH2:2].[OH2:3]
bonds: broken C1-O3, C2-H4; formed O3-H4
barrier: 84.6 ± 0.2 kcal/mol
reaction energy: 31.6 ± 0.2 kcal/mol

reactant: C[Si](C)(C)/C(=C/[OH:2])[CH3:1]
product: C[Si](C)(C)C(C=[O:2])=[CH2:1].[H:3][H:4]
bonds: broken C1-H3, O2-H4; formed H3-H4
barrier: 63.9 ± 0.6 kcal/mol
reaction energy: 26.9 ± 0.6 kcal/mol

reactant: C/[C:2](=[CH:1]\[OH:3])[Si:4](C)(C)C
product: C[C:2]#[C:1][Si:4](C)(C)C.[OH2:3]
bonds: broken C1-O3, C1-H5, C2-Si4; formed C1-Si4, O3-H5
barrier: 81.6 ± 0.6 kcal/mol
reaction energy: 17.2 ± 0.6 kcal/mol

reactant: C/[C:2](=[CH:1]\[OH:3])[Si:4](C)(C)C
product: C[C:2]#[CH:1].C[Si:4](C)(C)[OH:3]
bonds: broken C1-O3, C2-Si4; formed O3-Si4
barrier: 81.7 ± 0.6 kcal/mol
reaction energy: 4.6 ± 0.6 kcal/mol

reactant: C/C(=C\[OH:1])[Si:2](C)(C)[CH3:3]
product: CC(C=[O:1])=[Si:2](C)C.[CH4:3]
bonds: broken O1-H4, Si2-C3; formed C3-H4
barrier: 85.5 ± 0.6 kcal/mol
reaction energy: 36.0 ± 0.6 kcal/mol

reactant: C/[C:1](=C\O)[Si:2](C)(C)[CH3:3]
product: C/[CH:1]=C\O.C[Si:2](C)=[CH2:3]
bonds: broken C1-Si2, C3-H4; formed C1-H4
barrier: 85.8 ± 0.6 kcal/mol
reaction energy: 55.8 ± 0.6 kcal/mol

reactant: C/C(=[CH:1]\O)[Si:2](C)(C)[CH3:3]
product: CC([CH:1](O)[CH3:3])=[Si:2](C)C
bonds: broken Si2-C3; formed C1-C3
barrier: 92.0 ± 0.6 kcal/mol
reaction energy: 34.8 ± 0.6 kcal/mol

reactant: COC(=O)/[C:1](C)=C/[CH2:2][C:3](=O)[OH:4]
product: COC(=O)[CH:1](C)C=[CH2:2].O=[C:3]=[O:4]
bonds: broken C2-C3, O4-H5; formed C1-H5
barrier: 46.7 ± 0.5 kcal/mol
reaction energy: -1.4 ± 0.4 kcal/mol

reactant: COC(=O)/C(=[CH:1]/C[C:3](O)=[O:4])[CH3:2]
product: COC(=O)C([CH:1]1C[C:3]1(O)[OH:4])=[CH2:2]
bonds: broken C2-H5; formed C1-C3, O4-H5
barrier: 58.0 ± 0.4 kcal/mol
reaction energy: 37.1 ± 0.4 kcal/mol

reactant: CO[C:3](/C(=[CH:1]/CC(=O)O)[CH3:2])=[O:4]
product: CO[C@:3]1([OH:4])C(=[CH2:2])[C@H:1]1CC(=O)O
bonds: broken C2-H5; formed C1-C3, O4-H5
barrier: 73.7 ± 0.5 kcal/mol
reaction energy: 48.5 ± 0.4 kcal/mol

reactant: COC(=O)/C(C)=C/[CH2:1]C(O)=[O:2]
product: COC(=O)/C(C)=C/[CH:1]=C(O)[OH:2]
bonds: broken C1-H3; formed O2-H3
barrier: 76.6 ± 0.5 kcal/mol
reaction energy: 18.2 ± 0.5 kcal/mol

reactant: COC(=O)/[C:1](C)=C/[CH2:2][C:3](O)=[O:4]
product: COC(=O)[C@@:1]1(C)C=[CH:2][C@@H:3](O)[O:4]1
bonds: broken C2-H5; formed C1-O4, C3-H5
barrier: 88.0 ± 0.4 kcal/mol
reaction energy: 17.5 ± 0.5 kcal/mol

reactant: CC(=O)/[CH:1]=C(/C)[CH2:2][O:3][CH3:4]
product: CC(=O)[CH2:1]C(C)=[CH2:2].[O:3]=[CH2:4]
bonds: broken C2-O3, C4-H5; formed C1-H5
barrier: 52.4 ± 0.4 kcal/mol
reaction energy: 10.7 ± 0.4 kcal/mol